Computed activation energies (gas phase, no zero-point energy; machine-learned potential)

C[N+]1([C:1]2([OH:2])C[O:3]2)[BH2-]O1 → C[N+]1([C:1](C[OH:3])=[O:2])[BH2-]O1 (rearrangement): broken C1–O3, O2–H4; formed O3–H4; barrier 37.1 ± 0.6 kcal/mol

C[N+:3]1(C2(O)CO2)[BH2-:1][O:2]1 → C[N:3](C1(O)CO1)[BH:1][OH:2] (rearrangement): broken B1–H4, O2–N3; formed O2–H4; barrier 43.5 ± 2.1 kcal/mol